Isomers by computed energy, kJ/mol (gas phase, no zero-point energy; best shapes found; ±2 kJ/mol)

C=CCC1CNCCO1  0
C=C/C=C\CNCCO  43
C=CCC1CN1CCO  84

[C-]#[N+]C(F)C(C)C  0
CC(C)C1=NC1F  53
CC(C)C1(F)C=N1  66

CNC1(C)N=C(F)CO1  0
C/N=C(C)/N=C(/F)CO  29
C/N=C(C)\N=C(\F)CO  33
C/N=C(/C)OCC(=N)F  34
C=C(/N=C(/F)CO)NC  60

C=NC(Cl)OC  0
CN(Cl)CC=O  46
COC1CN1Cl  137
CON1CC1Cl  179

CO/C=C(/C)C(C)Cl  0
COCC/C=C(\C)Cl  17
CO[C@H]1C[C@@H]1[C@@H](C)Cl  40

O=C1CNC(F)=N1  0
OC1=NC(F)=NC1  22
C/N=C(/F)N=C=O  42
C=N/C(F)=N\C=O  115